Calculated reactions (electronic energies, gas phase; relative to separate molecules; closed-shell steps only)

From C/N=C(\Br)CN.CN1C=C1N=O
1. CN1C2=NO[C@@](Br)(CN)N(C)[C@H]21; Ea = 17.7 ± 0.9 kcal/mol  ([4+2] cycloaddition)
2. CN1C2=NON(C)[C@@](Br)(CN)[C@@H]21; Ea = 21.5 ± 2.2 kcal/mol  ([4+2] cycloaddition)
From CSC(=C=CF)C(N)CS
1. CS[C@@]1(/C=C/F)SC[C@@H]1N; Ea = 35.5 ± 2.1 kcal/mol
2. CSC#CCF.N=CCS; Ea = 54.9 ± 0.8 kcal/mol
3. CSC1=C(CF)SCC1N; Ea = 64.8 ± 0.8 kcal/mol
4. C=C(N)C(=C=CF)SC.S; Ea = 76.3 ± 0.7 kcal/mol  (loss of hydrogen sulfide)
5. C=S.CSC(=C=CF)CN; Ea = 77.5 ± 0.7 kcal/mol
From CC(C)=C1ON=CN=C1S
1. CC(C)=C1ON=CNC1=S; Ea = 26.6 ± 0.7 kcal/mol  ([1,3] hydrogen shift)
2. CC1(C)N=CN=C(S)C1=O; Ea = 32.4 ± 2.1 kcal/mol  ([1,3] shift of a group)
3. C=C(C)C1=C(S)NC=NO1; Ea = 87.5 ± 0.7 kcal/mol  ([1,5] hydrogen shift)
From CC1CCS/C1=N\CO
1. C=O.CC1CCSC1=N; Ea = 46.2 ± 0.6 kcal/mol  (loss of formaldehyde)
2. CC1=C(NCO)SCC1; Ea = 80.8 ± 0.6 kcal/mol  ([1,3] hydrogen shift)
3. C=CC(C)C(=S)NCO; Ea = 84.7 ± 0.6 kcal/mol
4. C=NC(=S)C(C)CCO; Ea = 91.8 ± 0.6 kcal/mol
From C/N=C/Cl.CCON=C=O
1. C=NC(Cl)N(C=O)OCC; Ea = 50.4 ± 0.7 kcal/mol  (addition)
From C[C@@H]1C[C@@H](O)CO1
1. C=CCC(O)CO; Ea = 67.7 ± 0.3 kcal/mol
2. CC1C=CCO1.O; Ea = 70.4 ± 0.3 kcal/mol  (loss of water)
3. CC1CC=CO1.O; Ea = 73.8 ± 0.3 kcal/mol  (loss of water)
4. C/C=C/C(O)CO; Ea = 80.7 ± 0.3 kcal/mol
5. CC(C)OCC=O; Ea = 85.7 ± 0.3 kcal/mol
6. CCCC(O)C=O; Ea = 88.5 ± 2.0 kcal/mol
7. CC1CC(=O)CO1.[H][H]; Ea = 90.0 ± 0.4 kcal/mol  (loss of hydrogen)
8. C=C(O)CC(C)O; Ea = 92.7 ± 0.3 kcal/mol
From C[C@@](N)(SCO)[C@H]1BSC1
1. B=S.C=CC(C)(N)SCO; Ea = 37.8 ± 0.7 kcal/mol  (retro-[2+2] cycloaddition)
2. C=O.C[C@@](N)(S)[C@H]1BSC1; Ea = 54.0 ± 0.7 kcal/mol  (loss of formaldehyde)
3. CC(N)(SCO)C1=[BH-][SH+]C1; Ea = 63.4 ± 0.7 kcal/mol
From CC[C@@]1(C)N[C@@]1(C)Cl
1. CCC1(C)N=C1C.Cl; Ea = 40.0 ± 0.6 kcal/mol  (loss of hydrogen chloride)
2. CCC(C)(Cl)C(C)=N; Ea = 44.1 ± 0.6 kcal/mol
3. CC/C(C)=[NH+]\[C-](C)Cl; Ea = 46.0 ± 0.6 kcal/mol  (ring opening)
4. CCC(C)/N=C(/C)Cl; Ea = 65.6 ± 0.6 kcal/mol
5. C=C(Cl)C(C)(N)CC; Ea = 72.6 ± 0.6 kcal/mol
6. C.CCC1=NC1(C)Cl; Ea = 101.5 ± 0.6 kcal/mol  (loss of methane)
From CCC(O)(O)F.OC1(F)CCO1
1. CCC(O)(O)F.O=C(F)CCO; Ea = 40.7 ± 0.8 kcal/mol
From CC(C)c1cnco1
1. [C-]#[N+]/C=C(\O)C(C)C; Ea = 69.4 ± 0.6 kcal/mol
2. CC(C)=C=C/N=C\O; Ea = 79.9 ± 0.6 kcal/mol
3. CC(C)=C/C=N\C=O; Ea = 83.8 ± 0.6 kcal/mol
4. C[C@@H]1C[C@@]12C=NCO2; Ea = 84.3 ± 0.6 kcal/mol
5. CC(C)=C1C=NCO1; Ea = 88.5 ± 0.6 kcal/mol  ([1,5] hydrogen shift)
From C=C=CC/N=C/C
1. C=C1[C@@H](C)N2C[C@H]12; Ea = 37.9 ± 0.6 kcal/mol
From CCC(C)SCNC
1. C=NC.CCC(C)S; Ea = 46.3 ± 0.6 kcal/mol
2. CCC(C)=S.CNC; Ea = 56.0 ± 0.6 kcal/mol  (loss of dimethylamine)
3. CCC(C)[NH+](C)C[S-]; Ea = 64.4 ± 0.6 kcal/mol  ([1,3] shift of a group)
4. C/C=C/C.CNCS; Ea = 72.3 ± 0.6 kcal/mol
5. CNC[C@@H](C)[C@H](C)S; Ea = 81.0 ± 0.6 kcal/mol